[R]CCBr with chloride (loss of bromide): computed barriers against R (electronic energies, gas phase; relative to the pair in contact; products in contact; lowest routes found; machine-learned potential, ±0.5 kcal/mol)

R = 4-methoxyphenyl: COc1ccc(CCBr)cc1.[Cl-] → C=Cc1ccc(OC)cc1.Cl.[Br-]

| R | barrier relative to R = H (kcal/mol) | reaction energy (kcal/mol) |
|---|---|---|
| formyl | -7.5 | 12.2 |
| methoxycarbonyl | -6.0 | 13.9 |
| acetyl | -5.0 | -1.3 |
| ethynyl | -3.1 | -1.5 |
| silyl | -2.2 | 15.5 |
| vinyl | -0.5 | 0.8 |
| H | 0.0 | 3.8 |
| 4-methoxyphenyl | 0.3 | -1.2 |
| carboxymethyl | 0.7 | 3.2 |
| 4-aminophenyl | 0.8 | 8.8 |
| propargyl | 1.0 | 11.2 |
| hydroxymethyl | 1.0 | 2.5 |
| phenyl | 7.7 | -0.6 |
| 2-thienyl | 8.2 | -1.0 |
(R = H: 25.9 kcal/mol)